Calculated barriers for different R in [R]C=C=C with ammonia (addition) (gas phase, no zero-point energy; relative to separate molecules; lowest routes found; machine-learned potential, ±0.5 kcal/mol)

R = acetamido: C=C=CNC(C)=O.N → [CH2-]/C([NH3+])=C\NC(C)=O

barrier, reaction energy (kcal/mol)
- acetamido  32  28
- 4-pyridyl  26  22
- difluoromethyl  28  24
- methoxymethyl  32  28
- isopropyl  37  31
- aminomethyl  34  30